Computed reactions, easiest found (electronic energies, gas phase; products apart; ±0.02 eV)

Start: O/C=C1/C/C1=N/O

| product | barrier (eV) | reaction energy (eV) | kind |
|---|---|---|---|
| C=C(C#N)C=O.O | 1.18 | -2.71 | loss of water |
| O=CC1C/C1=N/O | 2.40 | -0.55 | [1,3] hydrogen shift |